Isomers by computed energy, kcal/mol (electronic energies, gas phase; best shapes found; ±0.6 kcal/mol)

S=C1NCC2=CBC1C2  0
SC1=NCC2=CBC1C2  6
S=C1[C@H]2BC[C@@]3(C2)CN13  17
B=C[C@]12CN=C(S)[C@H]1C2  29